Calculated relative energies of isomers, kcal/mol (electronic energies, gas phase; best shapes found; from a machine-learned potential, ±0.5 kcal/mol)

O=C(Br)[C@H]1C[C@H]1Cl  0.0
O=C1C[C@@H](Cl)[C@H]1Br  2.9
O/C(Br)=C1/CC1Cl  29.4